Lowest calculated barriers found (gas phase, electronic energies; products apart; ±0.6 kcal/mol)

{"reactant": "COC(O)C(=O)CN", "reactions_kcal_mol": [{"product": "CO.NCC(=O)C=O", "reaction_energy": 18.6, "barrier": 49.9, "type": "loss of methanol"}, {"product": "C=O.NC/C(O)=C\\O", "reaction_energy": 28.4, "barrier": 66.1, "type": "loss of formaldehyde"}, {"product": "COC(O)/C(O)=C\\N", "reaction_energy": 10.8, "barrier": 70.9, "type": "[1,3] hydrogen shift"}, {"product": "CO/C(O)=C(/O)CN", "reaction_energy": 10.1, "barrier": 84.5, "type": "[1,3] hydrogen shift"}]}